Lowest calculated barriers found (gas phase, no zero-point energy; products apart; from a machine-learned potential)

product, barrier, reaction energy (kJ/mol)

# O=C1NCC1C(F)F
C=CC(F)F.N=C=O	224 ± 2	44 ± 2
C=[NH+]/C([O-])=C/C(F)F	227 ± 2	141 ± 2
OC1=NCC1C(F)F	274 ± 2	69 ± 2
O=C(F)NC/C=C/F	284 ± 2	-15 ± 2
C=N.O=C=CC(F)F	288 ± 2	166 ± 2
F.O=C1NC/C1=C\F	294 ± 2	100 ± 2
O=C1NC[C@H](F)[C@H]1F	356 ± 2	-32 ± 2
OC1=C(C(F)F)CN1	370 ± 2	125 ± 2
O=CN1CC1C(F)F	414 ± 9	96 ± 2
O=C=NCCC(F)F	419 ± 2	-36 ± 2
# O=C1NCC1S
OC1=[NH+]CC1[S-]	141 ± 2	136 ± 2
NCC1SC1=O	170 ± 2	46 ± 2
C=CS.N=C=O	218 ± 2	34 ± 2
OC1=NCC1S	271 ± 2	65 ± 2
C=N.O=C=CS	272 ± 2	159 ± 2
O=CNCC=S	278 ± 2	-4 ± 2
CNC(=O)C=S	311 ± 2	-13 ± 2
NCC(S)=C=O	329 ± 2	58 ± 2
OC1=C(S)CN1	356 ± 2	111 ± 2
# COC[C@H]1C(=O)N[C@@H]1OC(C)=O
COCC(C=N)C(=O)OC(C)=O	196 ± 4	29 ± 4
CC(=O)OC=N.COCC=C=O	274 ± 4	148 ± 4
COC[C@H]1C(O)=N[C@@H]1OC(C)=O	278 ± 4	76 ± 4
COCC(=C=O)C(N)OC(C)=O	340 ± 4	60 ± 4
# C=C(C)[C@H]1NC(=O)[C@H]1OC(C)=O
C=C(C)/C=C\OC(C)=O.N=C=O	209 ± 4	27 ± 4
C=C(C)C1=CC(=O)N1.CC(=O)O	390 ± 4	111 ± 4
C=C(C)C(COC(C)=O)N=C=O	421 ± 4	-39 ± 4
# CN(C)[C@H]1C(=O)N[C@@H]1S
CN(C)C(C=S)C(N)=O	187 ± 3	-19 ± 3
CN(C)[C@@H]1[C@@H](S)N1C=O	407 ± 9	87 ± 3
# N#CCC1CNC1=O
C=CCC#N.N=C=O	224 ± 2	42 ± 2
N#CCC1CN=C1O	271 ± 2	68 ± 2
N#CCC(=C=O)CN	342 ± 2	74 ± 2
N#CCC1=C(O)NC1	373 ± 2	122 ± 2
N=C=CC1CNC1=O	389 ± 2	112 ± 2
N#CCC1CN1C=O	408 ± 9	89 ± 2
C=NC(=O)CCC#N	526 ± 2	27 ± 2
# Nc1ccc([C@H]2C(=O)N[C@H]2Cl)cc1
Cl.Nc1ccc(C2C=NC2=O)cc1	179 ± 4	122 ± 4
Nc1ccc([C@H]2C(O)=N[C@H]2Cl)cc1	269 ± 4	66 ± 4
Nc1ccc(C(=C=O)C(N)Cl)cc1	333 ± 4	52 ± 4
N=C1C=CC([C@H]2C(=O)N[C@H]2Cl)=CC1	339 ± 4	114 ± 4
Nc1ccc(C2=C(O)NC2Cl)cc1	365 ± 4	110 ± 4
Nc1ccc(CC(Cl)N=C=O)cc1	403 ± 4	-28 ± 4
# NC[C@H]1NC(=O)[C@@H]1C(F)F
N=C=O.NC/C=C/C(F)F	229 ± 3	52 ± 3
NC[C@H]1N=C(O)[C@@H]1C(F)F	277 ± 3	65 ± 3
F.NCC1NC(=O)/C1=C/F	291 ± 3	101 ± 3
NC[C@H]1NC(=O)[C@@H](F)[C@@H]1F	345 ± 3	-34 ± 3
NCC1NC(O)=C1C(F)F	367 ± 3	124 ± 3
NCC(CC(F)F)N=C=O	426 ± 3	-34 ± 3
NC/C=N\C(=O)CC(F)F	514 ± 3	26 ± 3